Calculated reactions, lowest barriers found (gas phase, electronic energies; reactants and products apart; closed-shell steps only; machine-learned potential)

reaction, barrier, reaction energy (kcal/mol)
CS/C=C/c1cccc([SiH3])c1 -> [SiH3]C1=CC=C/C(=C/C2CS2)C1 | 83.0 ± 0.8 | 26.0 ± 0.8
C[C@H](CO)[C@H](F)NS -> CC(/C=N\S)CO.F | 48.2 ± 0.6 | 13.5 ± 0.6
C[C@H](CO)[C@H](F)NS -> CC(/C=N/S)CO.F | 51.3 ± 0.6 | 13.1 ± 0.6
C[C@H](CO)[C@H](F)NS -> C=C(C)C(F)NS.O | 74.5 ± 0.6 | 11.1 ± 0.6
C[C@H](CO)[C@H](F)NS -> C=O.CCC(F)NS | 94.3 ± 0.6 | 18.8 ± 0.6
C[C@H](CO)[C@H](F)NS -> CCCO.F/C=N\S | 105.1 ± 0.6 | 20.6 ± 0.6
N/C(F)=C/C1CC1 -> F.N=C=CC1CC1 | 54.0 ± 0.5 | 19.1 ± 0.5
N/C(F)=C/C1CC1 -> NC1(F)C=CCC1 | 55.6 ± 2.1 | -28.0 ± 0.5
N/C(F)=C/C1CC1 -> C=C/C=C\C(N)F | 60.5 ± 2.1 | -9.5 ± 0.5
N/C(F)=C/C1CC1 -> N=C(F)CC1CC1 | 61.5 ± 0.5 | -11.0 ± 0.5
N/C(F)=C/C1CC1 -> CC/C=C/C(=N)F | 72.3 ± 0.5 | -20.6 ± 0.5
N/C(F)=C/C1CC1 -> [NH3+]/C(F)=[C-]/C1CC1 | 76.7 ± 0.5 | 69.7 ± 0.5
NC[C@H]1CCCO[C@H]1N=O -> ON1NC[C@H]2CCCO[C@H]21 | 40.2 ± 0.7 | -3.1 ± 0.7
NC[C@H]1CCCO[C@H]1N=O -> N/C=C\CCCO/C=N/O | 40.5 ± 2.1 | -4.0 ± 0.7
NC[C@H]1CCCO[C@H]1N=O -> NC/C=C/CCO/C=N\O | 51.5 ± 0.7 | 3.9 ± 0.7
NC[C@H]1CCCO[C@H]1N=O -> C=C1CCCOC1N=O.N | 66.2 ± 0.7 | 13.3 ± 0.7
NC[C@H]1CCCO[C@H]1N=O -> C=CC[C@H](CN)[C@@H](O)N=O | 80.9 ± 0.7 | 9.6 ± 0.7
CC1(O)CN1O.CNC(=O)C=O -> CNC(=O)[C@H]1O[C@@](C)(O)CN1O | 15.5 ± 0.8 | -43.5 ± 0.8
CC1(O)CN1O.CNC(=O)C=O -> CN[C@](O)(C=O)ON1C[C@@]1(C)O | 26.5 ± 0.8 | 3.1 ± 0.8
CC1=NCC(N)=C1C -> CC1=C(C)C(N)C=N1 | 36.6 ± 0.6 | 12.0 ± 0.6
CC1=NCC(N)=C1C -> CC1=C(C)C(=N)CN1 | 96.5 ± 0.6 | 3.0 ± 0.6